Calculated reactions, lowest barriers found (gas phase, no zero-point energy; reactants and products apart)

From C=C(S)COC.CC1(S)CO1
- C=C(S)COC.CC(=S)CO: barrier 137 ± 3 kJ/mol   ΔE -66 ± 3 kJ/mol
- C=C(COC)SC(C)(S)CO: barrier 146 ± 3 kJ/mol   ΔE -127 ± 3 kJ/mol
- COC[C@](C)(S)S[C@@]1(C)CO1: barrier 174 ± 9 kJ/mol   ΔE -80 ± 3 kJ/mol